Calculated reaction energies (gas phase, no zero-point energy; reactants and products apart; closed-shell steps only; ±0.7 kcal/mol)

**SCCc1ccccc1.[CH2-][S+](C)C**

| product | reaction energy (kcal/mol) |
|---|---|
| C[S+](C)CC1C=C[CH-]C(CCS)=C1 | 23.9 |

**CC1(OCO)CCNNC1**

| product | reaction energy (kcal/mol) |
|---|---|
| C=O.CC1(O)CCNNC1 | 9.5 |
| CC1=CNNCC1.OCO | 8.3 |
| C=CC(C)(CNN)OCO | 16.4 |
| C=NNCC(C)(C)OCO | 8.2 |